[3,3] sigmatropic shift, calculated (electronic energies, gas phase; closed-shell steps only)

reaction energy, barrier in kJ/mol
CC#CCC(=C=O)C#N → C=C=C(C)OC#CC#N: 160 ± 3, 231 ± 3
C=CC(=O)C(=O)C(=O)O → O=C=CCOC(O)=C=O: 211 ± 2, 272 ± 2
O=CCC1C=C1 → C=COC1C=C1: 59 ± 1, 184 ± 1
C=C=C(CC)SC(=C)[SiH3] → CCC#CCCC([SiH3])=S: -3 ± 3, 104 ± 3
CC(=O)OCC(=C=O)CCO → C=C(CCO)C(=O)OC(C)=O: -44 ± 2, 107 ± 2
C#CCC(=O)C(=O)c1ccc(C(F)(F)F)cc1 → C=C=COC(=C=O)c1ccc(C(F)(F)F)cc1: 124 ± 5, 235 ± 5